Easiest reactions found, calculated (gas phase, no zero-point energy; reactants and products apart; closed-shell steps only; from a machine-learned potential)

CC1(C)C=NO1.FC1CSC1=S
  CC1(C)ONC1SC1=C(F)CS1   energy change -2 ± 4 kJ/mol, activation energy 126 ± 4 kJ/mol
C=NC(C)(F)P1CC1
  C=NC(=C)P1CC1.F   energy change 65 ± 2 kJ/mol, activation energy 187 ± 2 kJ/mol
  C/N=C(/C)F.C1=PC1   energy change 131 ± 2 kJ/mol, activation energy 193 ± 2 kJ/mol
  C#[N+][C-](C)P1CC1.F   energy change 172 ± 2 kJ/mol, activation energy 201 ± 2 kJ/mol
  CC1(F)N2CCCP21   energy change -50 ± 2 kJ/mol, activation energy 230 ± 9 kJ/mol
  C=NC(C)(F)/P=C\C   energy change 22 ± 2 kJ/mol, activation energy 269 ± 2 kJ/mol
  C=PCC/N=C(\C)F   energy change -12 ± 2 kJ/mol, activation energy 283 ± 3 kJ/mol
Oc1nnon1
  N#N.[O-][N+]#CO   energy change -13 ± 2 kJ/mol, activation energy 78 ± 2 kJ/mol
  O=c1nno[nH]1   energy change 38 ± 2 kJ/mol, activation energy 265 ± 2 kJ/mol
O=CC(=O)C=O.OC1C=CCC1
  O=CC(O)(C=O)[C@@H]1C=CC[C@H]1O   energy change -115 ± 2 kJ/mol, activation energy 93 ± 2 kJ/mol
  O=CC(O)(C=O)C1C=C(O)CC1   energy change -135 ± 2 kJ/mol, activation energy 107 ± 2 kJ/mol
CC(S)C#C[BH2-][S+]1C=NC1(C)O
  CC(S)=C=C1[BH2-][S+]2C1NC2(C)O   energy change 7 ± 4 kJ/mol, activation energy 209 ± 4 kJ/mol
CC1=CC(=O)C(=O)N1
  CC1=CC(=O)C(O)=N1   energy change 59 ± 2 kJ/mol, activation energy 238 ± 2 kJ/mol
  CC(=N)/C=C1/OC1=O   energy change 213 ± 2 kJ/mol, activation energy 241 ± 2 kJ/mol
  CC1=NC(=O)C(=O)C1   energy change 36 ± 2 kJ/mol, activation energy 361 ± 9 kJ/mol
  Cc1cc(=O)ocn1   energy change -10 ± 2 kJ/mol, activation energy 374 ± 9 kJ/mol
  C=C1C=C([O-])C(O)=[NH+]1   energy change 153 ± 2 kJ/mol, activation energy 408 ± 3 kJ/mol
  C=C1C=C(O)C(=O)N1   energy change -6 ± 2 kJ/mol, activation energy 429 ± 2 kJ/mol
  CC1=NC(=O)C(O)=C1   energy change 47 ± 2 kJ/mol, activation energy 480 ± 2 kJ/mol
C=C(C)PCBr.OC#CN1CS1
  CC(CC(=C=O)N1CS1)PCBr   energy change -233 ± 4 kJ/mol, activation energy 71 ± 4 kJ/mol
  CC1(PCBr)CC(O)=C=NCS1   energy change -253 ± 4 kJ/mol, activation energy 71 ± 4 kJ/mol
  C/C(C/C(=C/O)N1CS1)=P\CBr   energy change -248 ± 4 kJ/mol, activation energy 93 ± 4 kJ/mol
  C/C(C/C(O)=C/N1CS1)=P/CBr   energy change -261 ± 4 kJ/mol, activation energy 99 ± 4 kJ/mol
C=C1NCC1F.O=CC1=CNC1
  F[C@@H]1CN[C@]12COC=C1CN[C@@H]12   energy change -70 ± 4 kJ/mol, activation energy 141 ± 4 kJ/mol
  C[C@@]1([C@@H]2NC=C2C=O)NC[C@H]1F   energy change -115 ± 4 kJ/mol, activation energy 148 ± 4 kJ/mol
  O=C[C@@]1(C[C@@H]2NC[C@@H]2F)C=NC1   energy change -103 ± 4 kJ/mol, activation energy 149 ± 4 kJ/mol
  C[C@@]1(N2C=C(C=O)C2)NC[C@H]1F   energy change -109 ± 4 kJ/mol, activation energy 167 ± 4 kJ/mol